Computed reactions, easiest found (gas phase, electronic energies; reactants and products apart)

Reactions of C=CN(C)CS.FCC#CNS
- CC(C(=C=CF)NS)N(C)CS: Ea = 158 ± 4 kJ/mol, energy change -103 ± 4 kJ/mol

Reactions of CC1=C(C)SCCN1
- C=C.CC(=N)C(C)=S: Ea = 222 ± 2 kJ/mol, energy change 136 ± 2 kJ/mol
- C=CS/C(C)=C(/C)N: Ea = 308 ± 2 kJ/mol, energy change 50 ± 2 kJ/mol
- C=CNC(C)C(C)=S: Ea = 343 ± 2 kJ/mol, energy change 69 ± 2 kJ/mol
- C=N/C(C)=C(/C)SC: Ea = 432 ± 2 kJ/mol, energy change 90 ± 2 kJ/mol

Reactions of C=C(F)[C@H](O)O[C@H](C)O
- C=C(F)C=O.CC(O)O: Ea = 196 ± 3 kJ/mol, energy change 50 ± 3 kJ/mol
- C=C(F)C(O)O.CC=O: Ea = 201 ± 3 kJ/mol, energy change 57 ± 3 kJ/mol
- C=C(F)C(O)O.C=CO: Ea = 290 ± 3 kJ/mol, energy change 96 ± 3 kJ/mol
- C#C[C@H](O)O[C@H](C)O.F: Ea = 311 ± 3 kJ/mol, energy change 122 ± 3 kJ/mol
- C[C@@H]1OC[C@H](F)[C@H](O)O1: Ea = 339 ± 3 kJ/mol, energy change -44 ± 3 kJ/mol
- C.C=C(F)C(O)OC=O: Ea = 352 ± 3 kJ/mol, energy change 2 ± 3 kJ/mol

Reactions of C[C@]1(Cl)OCC[C@H]2O[C@H]21
- C=C1OCC[C@H]2O[C@@H]12.Cl: Ea = 171 ± 3 kJ/mol, energy change 85 ± 3 kJ/mol
- C[C@]1(Cl)OCC[C@@H]1C=O: Ea = 266 ± 9 kJ/mol, energy change -75 ± 3 kJ/mol
- C[C@]1(Cl)OCC=C[C@H]1O: Ea = 283 ± 3 kJ/mol, energy change -52 ± 3 kJ/mol
- CC1(Cl)[CH-][O+]=CCCO1: Ea = 291 ± 9 kJ/mol, energy change 187 ± 3 kJ/mol
- CC1(Cl)OCCCC1=O: Ea = 315 ± 9 kJ/mol, energy change -100 ± 3 kJ/mol
- C=C(Cl)[C@@H]1O[C@@H]1CCO: Ea = 327 ± 3 kJ/mol, energy change 72 ± 3 kJ/mol
- C=C[C@H]1O[C@H]1[C@](C)(O)Cl: Ea = 336 ± 3 kJ/mol, energy change 54 ± 3 kJ/mol

Reactions of C=C(S)C(C)=N.CNOC(=O)Cl
- CNOC(O)(Cl)CC(=S)C(C)=N: Ea = 145 ± 4 kJ/mol, energy change -27 ± 4 kJ/mol
- C/C(N)=C(\S)CCNOC(=O)Cl: Ea = 190 ± 4 kJ/mol, energy change -85 ± 4 kJ/mol

Reactions of COC(C)C1=NC(=[SH+])[BH2-]C1
- COC(C)C1=NC2[SH+][BH-]2C1: Ea = 20 ± 3 kJ/mol, energy change -82 ± 3 kJ/mol
- COC(C)C1=[NH+]C(=S)[BH2-]C1: Ea = 118 ± 3 kJ/mol, energy change -33 ± 3 kJ/mol
- B/C(S)=N\C(C)=C/C.C=O: Ea = 254 ± 3 kJ/mol, energy change 81 ± 3 kJ/mol

Reactions of CCC(O)OON=O
- CCC(O)O[N+](=O)[O-]: Ea = 115 ± 9 kJ/mol, energy change -131 ± 2 kJ/mol
- CCC(OO)ON=O: Ea = 169 ± 2 kJ/mol, energy change 16 ± 2 kJ/mol
- CCC(=O)O.O=NO: Ea = 173 ± 3 kJ/mol, energy change -281 ± 2 kJ/mol
- CCC=O.O=NOO: Ea = 191 ± 2 kJ/mol, energy change 62 ± 2 kJ/mol

Reactions of CCC/N=C/NC
- CCCN/C=N/C: Ea = 203 ± 2 kJ/mol, energy change 2 ± 2 kJ/mol
- C=C.C=NCNC: Ea = 291 ± 2 kJ/mol, energy change 171 ± 2 kJ/mol
- C=CC.CNC=N: Ea = 306 ± 2 kJ/mol, energy change 79 ± 2 kJ/mol
- CNC1CCCN1: Ea = 346 ± 2 kJ/mol, energy change 3 ± 2 kJ/mol
- CCC/N=[C-]/[NH2+]C: Ea = 360 ± 2 kJ/mol, energy change 212 ± 2 kJ/mol